Calculated barriers for different R in [R]C(=O)CC=O (loss of carbon monoxide) (gas phase, no zero-point energy; products apart; lowest routes found; ±0.02 eV)

R = propynyl: CC#CC(=O)CC=O → C=C(O)C#CC.[C-]#[O+]

R,barrier relative to R = H / eV,reaction energy / eV
4-fluorophenyl,0.00,+0.41
propynyl,0.00,+0.29
ethynyl,-0.04,+0.24
dimethylamino,+0.25,+0.97
vinyl,+0.05,+0.32
methoxymethyl,+0.21,+0.29
cyano,-0.13,+0.12
methylsulfonyl,-0.07,+0.20
isopropenyl,+0.13,+0.37
2-furyl,+0.09,+0.39
H,0.00,+0.24
methylthio,+0.24,+0.83
dimethylphosphino,+0.13,+0.39
methoxy,+0.38,+0.99
4-pyridyl,+0.02,+0.34
2-thienyl,+0.05,+0.50
(R = H: 1.82 eV)